Calculated reactions, lowest barriers found (gas phase, electronic energies; products apart; closed-shell steps only)

From CC(C)CN(C=O)CCN

| product | barrier (eV) | reaction energy (eV) | kind |
|---|---|---|---|
| C=C(C)C.NCC/N=C/O | 2.83 ± 0.03 | 1.30 ± 0.03 |  |
| C=CN(C=O)CC(C)C.N | 3.09 ± 0.03 | 0.46 ± 0.03 | loss of ammonia |
| CC(C)C.NCCN=C=O | 3.83 ± 0.03 | 0.38 ± 0.03 |  |
| CC(C)CN=C=O.CCN | 3.89 ± 0.03 | 0.41 ± 0.03 |  |
| C=CN.CC(C)CNC=O | 3.93 ± 0.03 | 0.67 ± 0.03 |  |
| C.C=CCN(C=O)CCN | 4.21 ± 0.09 | 0.99 ± 0.03 | loss of methane |
| CC(C)/C=N\C=O.CCN | 4.54 ± 0.03 | 1.16 ± 0.03 |  |

* * *

From CCN(C=O)CC(F)(F)F

| product | barrier (eV) | reaction energy (eV) | kind |
|---|---|---|---|
| C=C.O/C=N/CC(F)(F)F | 2.79 ± 0.03 | 1.44 ± 0.03 | loss of ethylene |
| CC/N=C/OCC(F)(F)F | 3.14 ± 0.03 | 0.76 ± 0.03 | [1,3] shift of a group |
| CCN(C=O)C=C(F)F.F | 3.19 ± 0.03 | 1.41 ± 0.03 | loss of hydrogen fluoride |
| C=C.O/C=N\CC(F)(F)F | 3.44 ± 0.03 | 1.62 ± 0.03 | loss of ethylene |
| C/C=N\CC(F)(F)F.C=O | 3.73 ± 0.03 | 1.76 ± 0.03 | loss of formaldehyde |
| CCNCC(F)(F)F.[C-]#[O+] | 3.74 ± 0.03 | 0.67 ± 0.03 | loss of carbon monoxide |
| CC.O=C=NCC(F)(F)F | 3.83 ± 0.03 | 0.45 ± 0.03 | loss of ethane |
| C=NCC(F)(F)F.CC=O | 4.60 ± 0.03 | 1.54 ± 0.03 | loss of acetaldehyde |

* * *

From CN(C)CN(C=O)CP(C)C

| product | barrier (eV) | reaction energy (eV) | kind |
|---|---|---|---|
| CN(C)CN1CP(C)CC1O | 3.11 ± 0.04 | 0.39 ± 0.03 |  |
| CN(C)CNCP(C)CC=O | 3.55 ± 0.03 | 0.76 ± 0.03 |  |